Easiest reactions found, calculated (gas phase, electronic energies; reactants and products apart; closed-shell steps only; machine-learned potential)

reaction, barrier, reaction energy (kcal/mol)
C/C(=C/S)CS.C=C=C/C=C/N >> C=C=CC[C@@H](N)[C@](C)(C=S)CS  20 ± 1  -15 ± 1
C/C(=C/S)CS.C=C=C/C=C/N >> C=C1C=C[C@@H](N)[C@](C)(CS)[C@@H]1S  20 ± 1  -53 ± 1
C/C(=C/S)CS.C=C=C/C=C/N >> C=C=CC(C=N)C(C)(CS)CS  33 ± 1  -16 ± 1
C/C(=C/S)CS.C=C=C/C=C/N >> C=C[C@@H](/C=C/N)[C@@H](S)C(=C)CS  35 ± 1  -25 ± 1
Cc1ccc(C2C=CNC=C2)cc1 >> Cc1ccc([C@@H]2[C@@H]3C=NC[C@@H]32)cc1  72 ± 1  11 ± 1
C/N=C/C(C)(N)OC >> C=O.CN/C=C(\C)N  49 ± 1  21 ± 1
C/N=C/C(C)(N)OC >> C/N=C/C(C)=N.CO  55 ± 1  13 ± 1
C/N=C/C(C)(N)OC >> C=N/C=C(\C)N.CO  73 ± 1  16 ± 1
C/N=C/C(C)(N)OC >> C.C/N=C/C(=N)OC  94 ± 2  7 ± 1
CC/C(=C/Cl)C(F)S >> CC/C(C=S)=C/Cl.F  46 ± 1  6 ± 1
CC/C(=C/Cl)C(F)S >> CC[C@@]1(CCl)S[C@@H]1F  59 ± 1  -5 ± 1
CC/C(=C/Cl)C(F)S >> CC[C@@]1(CCl)S[C@H]1F  59 ± 1  -5 ± 1
CC/C(=C/Cl)C(F)S >> FC(S)C1(CCl)CC1  82 ± 2  4 ± 1
CC/C(=C/Cl)C(F)S >> CC[C@@]1(CF)S[C@@H]1Cl  85 ± 2  -3 ± 1
CC/C(=C/Cl)C(F)S >> CC/C=C(/Cl)C(F)S  100 ± 1  1 ± 1
C=C=C1C(C)CON1C >> C=C/C(=N\C)C(C)C=O  43 ± 2  -48 ± 1
C=C=C1C(C)CON1C >> C=C=C(N=C)C(C)CO  56 ± 1  -25 ± 1
C=C=C1C(C)CON1C >> C=CCON(C)C#CC  59 ± 1  26 ± 1
C=C=C1C(C)CON1C >> C=C=C(C(=C)C)N(C)O  83 ± 1  8 ± 1
C=C=C1C(C)CON1C >> CN1OCC2CCC=C21  105 ± 1  -24 ± 1
C=N[C@@H](N=S)[C@@H](N)CC >> C/C=C\N.C=N/C=N/S  20 ± 2  4 ± 2
C=N[C@@H](N=S)[C@@H](N)CC >> C#N.CCC(N)/C=N/S  24 ± 2  -14 ± 2
C=N[C@@H](N=S)[C@@H](N)CC >> C=N/C(=N/S)C(N)CC  49 ± 2  -21 ± 2